Calculated reaction energies (gas phase, electronic energies; reactants and products apart; closed-shell steps only; machine-learned potential, ±0.6 kcal/mol)

reaction, reaction energy (kcal/mol)
C#N.C=C=CC(C)(C)C>>CC(C)(C)C#CCC=N,-11.0
C#N.C=C=CC(C)(C)C>>[C-]#[N+]/C(C)=C/C(C)(C)C,-18.8
C#N.C=C=CC(C)(C)C>>CC(C)(C)C=C=CC=N,-12.5
C=C=C.c1cc[nH]c1>>C=C1C[C@@H]2C=C[C@H]1N2,-15.1
C=C=C.c1cc[nH]c1>>C#CCC1CC=CN1,-0.6
C=C=C.c1cc[nH]c1>>C#CCC1C=CNC1,1.2
C=C=C.c1cc[nH]c1>>C=C(C)C1C=CN=C1,-20.4
C=C=C.c1cc[nH]c1>>C=CCC1C=CN=C1,-17.4
C=C=C.c1cc[nH]c1>>C=C=CC1C=CCN1,4.6
CCSC(O)F.N=C(Cl)C=O>>CCSC(=O)F.NC(Cl)C=O,-22.0
CCSC(O)F.N=C(Cl)C=O>>CCSC(F)ON/C(Cl)=C\O,34.2
Br.C=C=CCC(=O)O>>C=C=CCC(O)(O)Br,3.6
Br.C=C=CCC(=O)O>>C=C(Br)CCC(=O)O,-33.1
Br.C=C=CCC(=O)O>>C=CC(Br)CC(=O)O,-31.7
NCC(O)CS>>NC/C=C/S.O,16.8
NCC(O)CS>>NC/C=C\S.O,16.1
NCC(O)CS>>C=C(O)CN.S,16.9
NCC(O)CS>>N/C=C\CS.O,11.0
NCC(O)CS>>C=S.NCCO,30.8
NCC(O)CS>>NCCC(O)S,2.7
NCC(O)CS>>CS.NCC=O,17.6
NCC(O)CS>>CN.O=CCS,19.7
CCC(C)C#CCC=N>>CCC(C)C#C/C=C\N,-5.6
CCC(C)C#CCC=N>>CC=C=C(CC)CC=N,-0.9
CCC(C)C#CCC=N>>C#N.CC#CC(C)CC,6.9